[1,2] shift of a group: 10 computed examples (gas phase, no zero-point energy; closed-shell steps only; from a machine-learned potential)

(barrier, reaction energy; kcal/mol)
C[C@H]1SCC[C@](C)(F)S1 | C[CH-][S+]1CCC(C)(F)S1 | 66 ± 1 | 40 ± 1
CB[C@]1(C)N(C)C[C@]1(C)F | C[BH-]1C(C)=[N+](C)CC1(C)F | 22 ± 1 | -23 ± 1
C=C(CO/C=C/N)[N+](=O)[O-] | C=C(CO/C=C/N)ON=O | 61 ± 1 | 2 ± 1
C1CC2(CCO2)CNO1 | [O-][NH+]1CCC2(CCO2)C1 | 61 ± 2 | 15 ± 1
CC1(C)OC2ON=C1O2 | CC1(C)OC2O[C]N1O2 | 15 ± 1 | -8 ± 1
C=COCC(=C)[N+](=O)[O-] | C=COCC(=C)ON=O | 63 ± 1 | 2 ± 1
O=[N+]([O-])C1C=COC1 | O=NOC1C=COC1 | 50 ± 1 | 2 ± 1
C[C@H]1C[C@H]2COC1=C2CN | C[C@H]1C[C@H]2CO[C][C@]21CN | 13 ± 2 | -22 ± 2
NC12BC(=NOC1=O)OC2 | [NH2+]=C1COC2=NOC(=O)[BH-]12 | 3 ± 1 | -41 ± 1
C=C(CF)CO/C=C\[N+](=O)[O-] | C=C(CF)CO/C=C\ON=O | 65 ± 1 | 2 ± 1